Easiest reactions found, calculated (gas phase, electronic energies; reactants and products apart; closed-shell steps only)

product, barrier, reaction energy (kJ/mol)

From CS(=O)(=O)CCc1ccc(N)cc1
CS(=O)(=O)CCC1=CCC(=N)C=C1	343 ± 4	115 ± 4  (hydrogen shift)

From CB1NCS[C@H]2OCC[C@@]12C
CB1NCS/C=C(\C)CCO1	187 ± 3	-48 ± 3
C=[NH+][B-]1(C)C(S)C1(C)CC=O	324 ± 3	224 ± 3
C=C1B(C)NCSC1OCC	364 ± 9	58 ± 3
C=BNCS[C@H]1OCC[C@@H]1C	372 ± 3	220 ± 3
CB=NCS[C@H]1OCC[C@@H]1C	375 ± 3	110 ± 3

From C=CC(C=N)C=S
C=CC1=CSC1N	197 ± 2	-25 ± 2
C=CC1(C=N)CS1	202 ± 2	-25 ± 2
C=C/C(C=N)=C\S	203 ± 2	-30 ± 2
C#C.N/C=C\C=S	248 ± 2	95 ± 2  (loss of acetylene)

From CC(O)C(=N)F.OCN=C=S
C[C@H](O)[C@@H](F)NC(=S)/N=C/O	169 ± 3	-105 ± 3  (addition)
CC(O)/C(F)=N/C(S)=N\CO	171 ± 3	-5 ± 3  (addition)
CC(O/C(S)=N\CO)C(=N)F	185 ± 3	8 ± 3  (addition)
C[C@H](O)[C@](N)(F)C(=S)/N=C\O	206 ± 3	-52 ± 3  (addition)